Computed reactions, easiest found (electronic energies, gas phase; products apart; from a machine-learned potential, ±0.8 kcal/mol)

{
  "reactant": "CON(C)C(C)(OC)C(=N)O",
  "reactions_kcal_mol": [
    {
      "product": "CON(C)C(C)(OC)C(N)=O",
      "barrier": 33.9,
      "reaction_energy": -14.1,
      "type": "[1,3] hydrogen shift"
    },
    {
      "product": "C/N=C(\\C)OC.COC(=N)O",
      "barrier": 67.9,
      "reaction_energy": -32.4
    },
    {
      "product": "C=NC(C)(OC)C(=N)O.CO",
      "barrier": 68.9,
      "reaction_energy": -15.2,
      "type": "loss of methanol"
    },
    {
      "product": "C=C(OC)N(C)OC.N=CO",
      "barrier": 78.3,
      "reaction_energy": 23.9
    }
  ]
}